[1,3] hydrogen shift, calculated (electronic energies, gas phase; closed-shell steps only; machine-learned potential, ±0.6 kcal/mol)

barrier, reaction energy in kcal/mol
NCC1CCOC1=S | [NH3+]CC1=C([S-])OCC1 | 48 | 25
C=C(O)[Si](C)(CO)C(C)=S | CC(=O)[Si](C)(CO)C(C)=S | 61 | -7
CC1=NBC(C)N1O | C=C1NBC(C)N1O | 62 | -6
C/N=C(\CS(C)(=O)=O)OC(F)(F)F | C=S(=O)(O)C/C(=N\C)OC(F)(F)F | 65 | 47
C=C(C)C/C=N/C | C=C(C)/C=C\NC | 66 | 1
O=C/C(O)=C\CO | O=CC(=O)CCO | 66 | -5
C/N=C(\CNC(C)=O)C(C)=O | C=C(O)/C(CNC(C)=O)=N/C | 72 | 14